Calculated reaction energies (gas phase, electronic energies; relative to separate molecules; ±3 kJ/mol)

reactant: O=[C:1]=C1C[NH:2][O:3]1
product: O=[C:1]1C(=[O:3])C[NH:2]1
bonds: broken N2-O3; formed C1-N2
reaction energy: -349 kJ/mol

reactant: O=[C:1]=C1O[NH:3][CH2:2]1
product: O=[C:1]1C(=[CH2:2])O[NH:3]1
bonds: broken C2-N3; formed C1-N3
reaction energy: -148 kJ/mol

reactant: OC[C:3]1=C[BH:4]1.S=[C:1]1OCC[O:2]1
product: OC/[C:3]1=C/[BH:4][O:2]CCO[C:1]1=S
bonds: broken C1-O2, C3-B4; formed C1-C3, O2-B4
reaction energy: -233 kJ/mol

reactant: C([OH:2])[C:3]1=[CH:4][BH:5]1.C1COC(=[S:1])O1
product: C1COC(=[S+:1][BH-:5]2[C:3]3(C[O:2]3)[CH2:4]2)O1
bonds: broken O2-H6; formed S1-B5, O2-C3, C4-H6
reaction energy: 46 kJ/mol

reactant: C[CH:1]1C=[C:2]1C#N.FC1(Cl)O[C:4]1=[O:3]
product: C[C:1]1=C[C@:2]1(C#N)[O:3][C@H:4]1O[C@@]1(F)Cl
bonds: broken C1-H5; formed C2-O3, H5-C4
reaction energy: -55 kJ/mol